Computed reactant, transition state and product (gas phase, electronic energies; ±0.4 kcal/mol)

O=C(F)C1BC1 → FC1=CCBO1 ([1,3] shift of a group)

10
reactant, positions in Å
O 1.29 1.39 0.94
C 0.88 1.16 -0.15
F 1.17 1.99 -1.18
C 0.02 0.06 -0.58
B -1.29 -0.15 0.24
C -0.15 -1.12 0.41
H -0.00 -0.14 -1.65
H -2.36 0.27 0.48
H 0.45 -1.04 1.30
H -0.18 -2.11 -0.02

10
transition state, 2.3 kcal/mol above the reactant
O 0.57 1.45 0.98
C 0.66 1.15 -0.19
F 1.20 2.00 -1.07
C 0.09 -0.05 -0.71
B -1.07 -0.04 0.39
C -0.04 -1.14 0.38
H 0.06 -0.26 -1.77
H -2.06 0.50 0.68
H 0.75 -1.22 1.11
H -0.37 -2.08 -0.03

10
product, -39.6 kcal/mol relative to the reactant
O -0.34 1.42 0.50
C 0.44 1.12 -0.59
F 0.92 2.18 -1.19
C 0.59 -0.17 -0.87
B -0.77 0.23 1.02
C -0.19 -0.95 0.15
H 1.17 -0.55 -1.69
H -1.47 0.24 1.98
H 0.44 -1.62 0.75
H -0.97 -1.58 -0.28

Bond lengths, start to saddle to product (Å; atoms in order): C4–B5 1.56, 1.59, 2.37; O1–B5 3.08, 2.30, 1.38